Calculated barriers (gas phase, electronic energies; relative to separate molecules; closed-shell steps only)

reactant: C[Si@]1([SH:1])C[C@H]1O.PC[CH:3]=[CH2:2]
product: C[Si@]1([S:1][C@@H:3](CP)[CH3:2])C[C@H]1O
bonds: broken S1–H4; formed S1–C3, H4–C2
barrier: 164 ± 3 kJ/mol

reactant: C[Si@@:1]1(S)[C@H](O)[CH2:2]1.PC[CH:4]=[CH2:3]
product: C[Si@@:1]1(S)[C@H](O)[CH2:2][CH2:3][C@@H:4]1CP
bonds: broken Si1–C2; formed Si1–C4, C2–C3
barrier: 170 ± 3 kJ/mol

reactant: CC1=N[CH2:2][CH:1]1O/C(C)=C\N
product: C/C(=C/N)O/[CH:1]=C(\C)N=[CH2:2]
bonds: broken C1–C2
barrier: 140 ± 3 kJ/mol

reactant: CC1=[N:4]C[CH:3]1[O:2]/C(C)=[CH:1]\N
product: CC([CH:1](N)[N:4]1C[CH:3]=C1C)=[O:2]
bonds: broken O2–C3; formed C1–N4
barrier: 162 ± 3 kJ/mol

reactant: CC1=NCC1[O:3]/[C:2](=C\N)[CH3:1]
product: CC1=NCC1[OH:3].NC=[C:2]=[CH2:1]
bonds: broken C1–H4, C2–O3; formed O3–H4
barrier: 336 ± 3 kJ/mol

reactant: CO[C@:1]1([SiH3])[C@@H:2](C)[C@H:3]1C
product: CO/[C:1]([SiH3])=[C:3](\C)[CH2:2]C
bonds: broken C1–C2, C3–H4; formed C2–H4
barrier: 284 ± 2 kJ/mol

reactant: CO[C@@:1]1([SiH3])[C@H](C)[C@@H:2]1[CH3:3]
product: CO[C@@H:1]([SiH3])[C@H](C)[CH:2]=[CH2:3]
bonds: broken C1–C2, C3–H4; formed C1–H4
barrier: 299 ± 9 kJ/mol

reactant: C=[C:1]1C(F)=C(OCC)[S:2]1
product: C=[C:1]=C(F)C(OCC)=[S:2]
bonds: broken C1–S2
barrier: 110 ± 3 kJ/mol

reactant: C=C1SC([O:1][CH2:2][CH3:3])=[C:4]1F
product: C=C1SC(=[O:1])[CH:4]1F.[CH2:2]=[CH2:3]
bonds: broken O1–C2, C3–H5; formed C4–H5
barrier: 164 ± 3 kJ/mol

reactant: C=C1SC([O:1][CH2:2]C)=[C:3]1F
product: C=C1SC(=[O:1])[C:3]1(F)[CH2:2]C
bonds: broken O1–C2; formed C2–C3
barrier: 262 ± 3 kJ/mol

reactant: C=C1SC([O:1][CH2:2][CH3:3])=C1F
product: C=C1SC([OH:1])=C1F.[CH2:2]=[CH2:3]
bonds: broken O1–C2, C3–H4; formed O1–H4
barrier: 268 ± 3 kJ/mol

reactant: C[CH2:3]O[C:2]1=C(F)C(=[CH2:1])S1
product: C[C@@H:3]1O[C@:2]12SC([CH3:1])=C2F
bonds: broken C3–H4; formed C1–H4, C2–C3
barrier: 359 ± 3 kJ/mol

reactant: C1ON[C:2](=[NH:1])S1.CC(C)C(F)[PH2:3]
product: CC(C)[C@@H](F)[PH:3][C@@:2]1([NH2:1])NOCS1
bonds: broken P3–H4; formed N1–H4, C2–P3
barrier: 170 ± 4 kJ/mol

reactant: C1ON[C:2](=[NH:1])S1.CC(C)C(F)[PH2:3]
product: CC(C)[C@H](F)[PH:3][C@@:2]1([NH2:1])NOCS1
bonds: broken P3–H4; formed N1–H4, C2–P3
barrier: 198 ± 4 kJ/mol

reactant: C1ON[C:2](=[NH:1])S1.CC(C)C(F)[PH2:3]
product: CC(C)[C@@H](F)[PH:3][NH:1][C@@H:2]1NOCS1
bonds: broken P3–H4; formed N1–P3, C2–H4
barrier: 271 ± 4 kJ/mol

reactant: CC(C)C(F)[PH2:3].N=[C:1]1NOC[S:2]1
product: CC(C)C(F)[PH:3][C:1](=N)NOC[SH:2]
bonds: broken C1–S2, P3–H4; formed C1–P3, S2–H4
barrier: 328 ± 4 kJ/mol

reactant: CC[C:1](O)(N=[S:2])[CH:3](N)[NH2:4]
product: CC/[C:1](O)=N/[SH:2].N[CH:3]=[NH:4]
bonds: broken C1–C3, N4–H5; formed S2–H5
barrier: 94 ± 9 kJ/mol

reactant: NC(N)[C:3](O)(N=[S:4])[CH2:2][CH3:1]
product: NC(N)/[C:3](O)=N/[SH:4].[CH2:1]=[CH2:2]
bonds: broken C1–H5, C2–C3; formed S4–H5
barrier: 128 ± 9 kJ/mol

reactant: CC[C:1]([OH:2])([N:3]=[S:4])[CH:5](N)[NH2:6]
product: CC[C:1](=[O:2])[N:3]([SH:4])[CH:5](N)[NH2:6]
bonds: broken C1–C5, O2–H7, N6–H8; formed N3–C5, S4–H8, N6–H7
barrier: 185 ± 9 kJ/mol